Easiest reactions found, calculated (gas phase, no zero-point energy; reactants and products apart; machine-learned potential)

**B[C@H]1C=C2CC(=C)[C@@H]1C2**
  BC(=C)CC1=CC=CC1   Ea = 95 ± 3 kJ/mol, ΔE -211 ± 3 kJ/mol

* * *

**FC(F)=CCl.SB1CC1**
  CCB(S)C(Cl)=C(F)F   Ea = 81 ± 3 kJ/mol, ΔE -214 ± 3 kJ/mol

* * *

**COC(=C=NN)NCON**
  CO/C(C#N)=N\CON.N   Ea = 114 ± 3 kJ/mol, ΔE -159 ± 3 kJ/mol  (loss of ammonia)
  COC(=C\[N-]N)/[NH+]=C\ON   Ea = 152 ± 3 kJ/mol, ΔE 62 ± 3 kJ/mol  ([1,4] hydrogen shift)
  C=NC(=C=NN)OC.NO   Ea = 247 ± 3 kJ/mol, ΔE 68 ± 3 kJ/mol

* * *

**CC#CC(=O)C1(S)CO1**
  CC#CC(=O)C(=S)CO   Ea = 169 ± 3 kJ/mol, ΔE -59 ± 3 kJ/mol
  CC#CC(=O)C(=O)CS   Ea = 222 ± 3 kJ/mol, ΔE -93 ± 3 kJ/mol

* * *

**CCC(C)(C=O)CS**
  C=S.CC/C(C)=C\O   Ea = 175 ± 2 kJ/mol, ΔE 148 ± 2 kJ/mol
  C=S.CC/C(C)=C/O   Ea = 175 ± 2 kJ/mol, ΔE 148 ± 2 kJ/mol
  CC/C(C)=C/C=O.S   Ea = 337 ± 9 kJ/mol, ΔE 70 ± 2 kJ/mol  (loss of hydrogen sulfide)
  C=S.CCC(C)C=O   Ea = 347 ± 2 kJ/mol, ΔE 117 ± 2 kJ/mol
  CCC(S)(C=O)CC   Ea = 371 ± 2 kJ/mol, ΔE -3 ± 2 kJ/mol

* * *

**C=C(S)O/C(C)=C\C=C/C**
  C/C=C\C=C(\C)O.C=C=S   Ea = 167 ± 3 kJ/mol, ΔE 60 ± 3 kJ/mol
  C=C=C/C=C\C.CC(=O)S   Ea = 235 ± 3 kJ/mol, ΔE 50 ± 3 kJ/mol